Computed reactions, easiest found (gas phase, no zero-point energy; relative to separate molecules; machine-learned potential)

Reactions of C=P.O=CC1=CC(=O)OC1=O

| product | reaction energy (eV) | barrier (eV) |
|---|---|---|
| O=C1OC(=O)C2PCOC=C12 | -1.49 ± 0.03 | 0.45 ± 0.03 |
| CPC1C(=O)OC(=O)C1=C=O | -1.51 ± 0.03 | 1.05 ± 0.03 |
| C=PC1(C=O)CC(=O)OC1=O | -1.28 ± 0.03 | 1.13 ± 0.03 |
| O=CC1=C2OCPC1C(=O)O2 | 1.13 ± 0.04 | 1.77 ± 0.03 |
| O=CC12C=C(OCP1)OC2=O | 1.38 ± 0.03 | 1.89 ± 0.03 |

---

Reactions of C=P.CC#CC1=CC(=O)OC1=O

| product | reaction energy (eV) | barrier (eV) |
|---|---|---|
| CC1=C=C2C(=O)OC(=O)C2PC1 | -1.17 ± 0.04 | 0.53 ± 0.04 |
| C=C=C(PC)C1=CC(=O)OC1=O | -1.28 ± 0.04 | 0.77 ± 0.04 |
| CC#CC12C=C(OPC1)OC2=O | 1.01 ± 0.04 | 1.74 ± 0.04 |
| C=PC1(O)C=C(C#CC)C(=O)O1 | -0.22 ± 0.04 | 1.89 ± 0.04 |

---

Reactions of Nc1ccc(C2=CC(=O)OC2=O)cc1.P

| product | reaction energy (eV) | barrier (eV) |
|---|---|---|
| NC1=CC(P)/C(=C2\CC(=O)OC2=O)C=C1 | 0.25 ± 0.05 | 1.44 ± 0.10 |
| Nc1ccc([C@@H]2C(=O)OC(=O)[C@H]2P)cc1 | -0.69 ± 0.05 | 1.91 ± 0.05 |
| NC1=CC/C(=C2/C(=O)OC(=O)C2P)C=C1 | 0.29 ± 0.05 | 2.08 ± 0.05 |
| Nc1ccc(C2=CC(=O)OC2(O)P)cc1 | -0.12 ± 0.05 | 2.15 ± 0.05 |
| NC1=C[C@@H](P)[C@H](C2=CC(=O)OC2=O)C=C1 | 0.58 ± 0.05 | 2.60 ± 0.10 |
| Nc1ccc(/C(=C/C(=O)O)C(=O)P)cc1 | 0.09 ± 0.05 | 2.68 ± 0.05 |
| Nc1ccc(/C(C=O)=C/C(=O)OP)cc1 | 0.15 ± 0.05 | 2.94 ± 0.05 |

---

Reactions of O=CC1=CC(=O)OC1=O.P

| product | reaction energy (eV) | barrier (eV) |
|---|---|---|
| O=C1C/C(=C\OP)C(=O)O1 | -1.11 ± 0.03 | 1.58 ± 0.03 |
| O=CC1=CC(=O)OC1(O)P | -0.24 ± 0.03 | 2.11 ± 0.03 |
| O=C1C=C(COP)C(=O)O1 | -0.89 ± 0.03 | 2.46 ± 0.03 |

---

Reactions of C#CCC1=CC(=O)OC1=O.c1ccncc1

| product | reaction energy (eV) | barrier (eV) |
|---|---|---|
| O=C1C=C(CC2=C[C@@H]3C=C[C@H]2C=N3)C(=O)O1 | -0.63 ± 0.05 | 1.53 ± 0.05 |

---

Reactions of CC(=O)CC1=CC(=O)OC1=O.c1ccncc1

| product | reaction energy (eV) | barrier (eV) |
|---|---|---|
| CC(=O)C[C@@]12C(=O)OC(=O)[C@@H]1[C@@H]1C=C[C@H]2N=C1 | -0.31 ± 0.05 | 1.04 ± 0.05 |
| C=C(CC1=CC(=O)OC1=O)OC1C=CC=NC1 | 1.28 ± 0.05 | 2.58 ± 0.05 |